Calculated reactions, lowest barriers found (electronic energies, gas phase; products apart, ions in contact; closed-shell steps only)

Start: C=C1CN2CC[C@H]1[C@@]2(F)Br
→ C=C1C[N+]2=C(F)C1CC2.[Br-]: ΔE 64.3 ± 2.2 kcal/mol, activation energy 71.0 ± 2.1 kcal/mol  (dissociation)
→ C=C(C)[C@H]1CC=N[C@]1(F)Br: ΔE -5.7 ± 0.7 kcal/mol, activation energy 81.6 ± 0.7 kcal/mol
→ C#CCN1CCCC1(F)Br: ΔE 16.7 ± 0.7 kcal/mol, activation energy 91.3 ± 2.1 kcal/mol
→ C[C@]12CN3[C@H]1C[C@H]2[C@@]3(F)Br: ΔE 31.5 ± 0.7 kcal/mol, activation energy 111.6 ± 0.7 kcal/mol

Start: NC1OC=C1F
→ N/C=C(\F)C=O: ΔE -32.7 ± 0.4 kcal/mol, activation energy 10.1 ± 0.5 kcal/mol  (ring opening)
→ N/C=C(/F)C=O: ΔE -33.1 ± 0.4 kcal/mol, activation energy 19.1 ± 0.4 kcal/mol  (ring opening)
→ C#CF.NC=O: ΔE 12.4 ± 0.5 kcal/mol, activation energy 51.7 ± 0.4 kcal/mol  (retro-[2+2] cycloaddition)